[R]C=C=O with hydrogen bromide (addition): computed barriers against R (electronic energies, gas phase; relative to separate molecules; lowest routes found)

R = amino: Br.NC=C=O → NC(Br)C=O

| R | barrier (kcal/mol) | reaction energy (kcal/mol) |
|---|---|---|
| acetoxy | 32.7 ± 2.1 | -24.2 ± 0.6 |
| phenyl | 35.3 ± 2.1 | -15.2 ± 0.7 |
| amino | 20.1 ± 0.4 | -28.7 ± 0.4 |
| 2-thienyl | 30.7 ± 2.1 | -16.3 ± 0.6 |
| isopropyl | 41.7 ± 2.1 | -19.3 ± 0.5 |